Computed reactant, transition state and product (gas phase, electronic energies; machine-learned potential, ±0.02 eV)

C=C1OCCSC1=C → C1CSC2=C(CC2)O1 (ring closure (ring of 4))

Reactant (Å):
C -0.95 1.63 1.32
C -0.46 0.74 0.45
O -0.45 1.06 -0.88
C -0.02 0.03 -1.76
C 1.43 -0.31 -1.52
S 1.64 -1.05 0.12
C 0.11 -0.56 0.85
C -0.45 -1.33 1.80
H -1.36 2.56 0.97
H -0.91 1.43 2.38
H -0.65 -0.86 -1.65
H -0.16 0.44 -2.76
H 2.03 0.60 -1.60
H 1.78 -1.03 -2.25
H -1.36 -1.01 2.29
H -0.00 -2.27 2.09

Transition state (Å), 1.70 eV above it:
C -0.98 1.24 1.42
C -0.45 0.55 0.28
O -0.50 1.03 -0.98
C 0.02 0.10 -1.93
C 1.40 -0.41 -1.52
S 1.29 -1.57 -0.13
C 0.10 -0.62 0.73
C -0.45 -0.81 2.03
H -1.90 1.81 1.34
H -0.30 1.55 2.19
H -0.67 -0.74 -2.05
H 0.09 0.65 -2.87
H 2.04 0.43 -1.27
H 1.85 -0.97 -2.35
H -1.51 -0.98 2.13
H 0.16 -1.18 2.85

Product (Å), at 0.19 eV:
C -1.05 0.91 1.53
C -0.42 0.52 0.23
O -0.36 1.13 -0.97
C 0.11 0.22 -1.97
C 1.38 -0.53 -1.55
S 1.10 -1.74 -0.23
C 0.08 -0.64 0.66
C -0.47 -0.46 2.06
H -2.14 0.97 1.53
H -0.63 1.79 2.02
H -0.67 -0.50 -2.20
H 0.32 0.83 -2.84
H 2.13 0.19 -1.22
H 1.77 -1.07 -2.41
H -1.23 -1.17 2.37
H 0.28 -0.36 2.84

Bond lengths, start to saddle to product (Å; atoms in order): C1–C8 3.04, 2.20, 1.57


C=C1NSC=CC1Cl → N=C1C[C@H](C=S)[C@H]1Cl ([3,3] sigmatropic shift)

Reactant (Å):
C -0.05 -0.87 -1.97
C -0.40 -0.31 -0.81
N -1.30 -0.92 0.08
S -1.46 -0.31 1.67
C 0.20 0.13 2.01
C 0.88 0.72 1.02
C 0.15 0.99 -0.27
Cl 1.18 1.86 -1.42
H 0.64 -0.38 -2.63
H -0.48 -1.82 -2.27
H -1.19 -1.92 0.10
H 0.63 -0.10 2.98
H 1.93 0.96 1.09
H -0.70 1.64 -0.05

Transition state (Å), 1.79 eV above it:
C -0.30 1.24 -0.90
C 0.40 0.01 -0.91
N 1.68 -0.18 -0.92
S 1.57 -0.72 1.79
C 0.07 -0.02 1.86
C -0.89 -0.24 0.87
C -0.51 -1.06 -0.34
Cl -1.92 -1.44 -1.34
H 0.24 2.18 -0.90
H -1.35 1.26 -1.13
H 2.16 0.71 -1.01
H -0.15 0.73 2.61
H -1.90 0.12 0.96
H 0.03 -1.98 -0.11

Product (Å), at 0.21 eV:
C 0.20 1.12 -0.16
C 0.39 0.08 -1.26
N 0.67 0.06 -2.49
S 0.39 -1.17 2.83
C -0.47 -0.05 2.06
C -0.66 0.05 0.58
C -0.06 -1.03 -0.33
Cl -1.14 -2.26 -0.97
H 1.13 1.33 0.37
H -0.28 2.05 -0.45
H 0.89 1.00 -2.82
H -0.96 0.74 2.63
H -1.72 0.21 0.35
H 0.77 -1.53 0.16

Changing bonds at start, saddle and product (Å; atoms numbered as listed): N3–S4 1.71, 2.76, 5.47; C1–C6 3.52, 2.38, 1.57